Isomers, calculated energies in kcal/mol (gas phase, no zero-point energy; best shapes found; from a machine-learned potential, ±0.6 kcal/mol)

N=C1CCC(C#CF)=C1N  0.0
C=C(C#CF)C1(N)NC1=C  55.0
C=C(C#CF)C1([NH3+])[N-]C1=C  88.6

S=C=NC1=PCOCC1  0.0
S=C=NC1=CCOCP1  1.8
C=P/C(=C\CO)N=C=S  10.4
SC1=NC12C=COCP2  33.5

O/C=N/C[SiH2]F  0.0
O/C=N\C[SiH2]F  2.6
O[SiH2]C/N=C/F  16.5
O/C=N/[SiH2]CF  29.8
OC(F)N1C[SiH2]1  53.9

CCC(C)[SiH2]OC=O  0.0
C[C@H]1[C@@H](O)O[SiH2][C@@H]1C  3.6
C[C@@H](C=O)[C@@H](C)[SiH2]O  5.3

CCC(=S)NC(C)CO  0.0
CC[C@]1(S)N[C@H](C)CO1  6.4
CC/C(S)=N/C(C)CO  9.1
CC[C@]1([S-])[NH2+][C@H](C)CO1  24.9

O=S1CN1OS  0.0
SON1CSO1  30.6
C=[N+](O[S-])OS  53.8